Calculated barriers (electronic energies, gas phase)

Start: CC(=O)C([O-])C(F)(F)F
* C=C([O-])C(O)C(F)(F)F, barrier 73 ± 3 kJ/mol  ([1,4] hydrogen shift)
* C/C([O-])=C(\O)C(F)(F)F, barrier 191 ± 3 kJ/mol  ([1,2] hydrogen shift)
* CC(=O)C([O-])=C(F)F.F, barrier 275 ± 3 kJ/mol  (loss of hydrogen fluoride)
* C/C(O)=C(\[O-])C(F)(F)F, barrier 283 ± 3 kJ/mol  ([1,3] hydrogen shift)
* COC([C-]=O)C(F)(F)F, barrier 316 ± 3 kJ/mol  ([1,3] shift of a group)

---

Start: O=C(CCO)[C@@H]([O-])[C@@H]1CO1
* C=C([O-])[C@@H](O)[C@@H]1CO1.C=O, barrier 103 ± 2 kJ/mol  (loss of formaldehyde)
* [O-]/C(=C\CO)[C@@H](O)[C@@H]1CO1, barrier 104 ± 2 kJ/mol  ([1,4] hydrogen shift)
* O=C(CCO)[C@H]1O[C@@H]1C[O-], barrier 146 ± 2 kJ/mol
* O=C(CCO)O/C=C/C[O-], barrier 156 ± 2 kJ/mol
* O=C(CCO)[C@@H](O)[C@@H]1[CH-]O1, barrier 160 ± 2 kJ/mol  ([1,4] hydrogen shift)
* O=C(CCO)O[CH-]C1CO1, barrier 162 ± 2 kJ/mol  ([1,2] shift of a group)
* O=C(CCO)[C@H]1OC[C@@H]1[O-], barrier 170 ± 2 kJ/mol  ([1,4] shift of a group)
* O=C(CCO)C(O)[C-]1CO1, barrier 214 ± 2 kJ/mol  ([1,3] hydrogen shift)
* C=C[O-].O=CC(=O)CCO, barrier 241 ± 9 kJ/mol